Computed reactions, easiest found (gas phase, no zero-point energy; reactants and products apart; ±0.8 kcal/mol)

# CN1C=CCN1.Cc1coc(=N)o1
1. C[N+]1=CCC[N-]1.Cc1coc(=N)o1; barrier 36 kcal/mol, energy change +8 kcal/mol
2. CC1=COC(N)(N2CC=CN2C)O1; barrier 39 kcal/mol, energy change -15 kcal/mol
3. Cc1co/c(=N\C2CNN(C)C2)o1; barrier 60 kcal/mol, energy change -17 kcal/mol
4. Cc1co/c(=N/C2CNN(C)C2)o1; barrier 78 kcal/mol, energy change -16 kcal/mol

---

# COC(=O)CO[SiH2]C(=O)O
1. COC(=O)CO[SiH2]O.[C-]#[O+]; barrier 31 kcal/mol, energy change -17 kcal/mol
2. COC1(C(=O)O)CO[SiH2]O1; barrier 46 kcal/mol, energy change -16 kcal/mol
3. CO[C@H]1CO[Si@H](C(=O)O)O1; barrier 48 kcal/mol, energy change -20 kcal/mol
4. COC(=O)CO[SiH]=C(O)O; barrier 71 kcal/mol, energy change +40 kcal/mol